Computed reactions and barriers (gas phase, electronic energies; reactants and products apart; closed-shell steps only; machine-learned potential)

reactant: CC1(C)CO[CH2:1][O:2][C:3]1=O
product: CC(C)(CO[CH:1]=[O:2])[CH:3]=O
bonds: broken C1-H4, O2-C3; formed C3-H4
reaction energy: 3 ± 1 kcal/mol
barrier: 64 ± 1 kcal/mol

reactant: C[C:1]1(C)[CH2:2][O:3][CH2:4][O:5][C:6]1=O
product: C[C:1](C)=[CH2:2].O=[C:6]=[O:5].[O:3]=[CH2:4]
bonds: broken C1-C6, C2-O3, C4-O5
reaction energy: 14 ± 1 kcal/mol
barrier: 70 ± 1 kcal/mol

reactant: CC1(C)C(=O)O[CH2:3][O:2][CH2:1]1
product: CC(C)(C(=O)O[CH3:3])[CH:1]=[O:2]
bonds: broken C1-H4, O2-C3; formed C3-H4
reaction energy: 1 ± 1 kcal/mol
barrier: 101 ± 2 kcal/mol

reactant: CC[C:1](SN)=[NH:2].C[C@H]1[C@@H](Cl)N1[OH:3]
product: CC[C@:1](SN)([NH2:2])[O:3]N1[C@@H](C)[C@H]1Cl
bonds: broken O3-H4; formed C1-O3, N2-H4
reaction energy: -11 ± 1 kcal/mol
barrier: 32 ± 1 kcal/mol

reactant: CC[C:1](=N)[S:2]N.C[C@H]1[C@@H](Cl)N1[OH:3]
product: CC[C:1](=N)[O:3]N1[C@@H](C)[C@H]1Cl.N[SH:2]
bonds: broken C1-S2, O3-H4; formed C1-O3, S2-H4
reaction energy: 4 ± 1 kcal/mol
barrier: 56 ± 1 kcal/mol

reactant: COC(/C=C\[OH:2])=[CH2:1]
product: CO/C(=C/C=[O:2])[CH3:1]
bonds: broken O2-H3; formed C1-H3
reaction energy: -8 ± 1 kcal/mol
barrier: 23 ± 1 kcal/mol

reactant: C=[C:1](/C=C\[OH:2])[O:3]C
product: C=[C:1]=CC=[O:2].C[OH:3]
bonds: broken C1-O3, O2-H4; formed O3-H4
reaction energy: 29 ± 1 kcal/mol
barrier: 45 ± 1 kcal/mol

reactant: COC(/C=[CH:2]\O)=[CH2:1]
product: COC1=C[CH:2](O)[CH2:1]1
bonds: formed C1-C2
reaction energy: 13 ± 1 kcal/mol
barrier: 57 ± 1 kcal/mol

reactant: C=[C:1](/C(C)=[CH:4]\CC)[O:2][NH2:3]
product: C=[C:1]=C(C)[CH2:4]CC.[O:2]=[NH:3]
bonds: broken C1-O2, N3-H5; formed C4-H5
reaction energy: 40 ± 1 kcal/mol
barrier: 60 ± 1 kcal/mol